Computed reactions, easiest found (gas phase, electronic energies; reactants and products apart; closed-shell steps only; machine-learned potential, ±0.6 kcal/mol)

C=C1CPSS1.C[C@]12C=N[C@H]1C2

| product | barrier (kcal/mol) | reaction energy (kcal/mol) | kind |
|---|---|---|---|
| C[C@@]1([C@@H]2N=C3C[C@]32C)CPSS1 | 60.3 | +15.7 | addition |

---

CN(O)C(N)(O)C(N)=O

| product | barrier (kcal/mol) | reaction energy (kcal/mol) | kind |
|---|---|---|---|
| CN(O)C(=O)C(N)=O.N | 35.7 | -0.5 | loss of ammonia |
| CN(O)C(=N)C(N)=O.O | 50.0 | +11.2 | loss of water |
| CN(O)C(N)(O)C(=N)O | 51.1 | +16.3 | [1,3] hydrogen shift |
| CNO.N=C(O)C(N)=O | 53.2 | +14.2 |  |
| C=NC(N)(O)C(N)=O.O | 63.4 | -22.2 | loss of water |

---

C=C1NCCB1COC

| product | barrier (kcal/mol) | reaction energy (kcal/mol) | kind |
|---|---|---|---|
| C=C1[NH2+]CC=[B-]1COC | 57.6 | +31.1 | hydrogen shift |
| CCC1=[NH+]CC[B-]12CO2 | 64.7 | -17.9 |  |
| COCB1CCN=C1C | 65.2 | -4.6 | [1,3] hydrogen shift |
| C=C=NCCBCOC | 82.7 | +27.5 |  |

---

C#CC(C)(CC)ON

| product | barrier (kcal/mol) | reaction energy (kcal/mol) | kind |
|---|---|---|---|
| C=C=C(C)CC.N=O | 45.1 | +23.5 |  |
| C=C.C=C=C(C)ON | 61.8 | +26.3 | loss of ethylene |

---

C=C(OC)S/C(=C\O)CC

| product | barrier (kcal/mol) | reaction energy (kcal/mol) | kind |
|---|---|---|---|
| C=COC.CCC(=S)C=O | 55.2 | +17.0 |  |

---

C[C@H]1OCN[C@H]2C=C1CC2

| product | barrier (kcal/mol) | reaction energy (kcal/mol) | kind |
|---|---|---|---|
| C/C=C1/CCC(NC=O)C1 | 38.9 | -46.2 |  |
| C=N[C@H]1C=C([C@@H](C)O)CC1 | 43.6 | -20.8 |  |
| C/C=C1/CC[C@H]2NCO[C@@H]12 | 46.0 | -29.0 | [1,3] shift of a group |